Isomers by computed energy, kcal/mol (gas phase, no zero-point energy; best shapes found; from a machine-learned potential, ±0.5 kcal/mol)

| isomer | energy |
|---|---|
| C/C(=C1\CCSC1)C(C)O | 0.0 |
| C/C(=C1/CS[C@@H]1C)[C@@H](C)O | 11.3 |
| C=C/C(CS)=C(\C)C(C)O | 15.3 |
| C/C=C(/CS)[C@@]1(C)O[C@H]1C | 21.5 |

| isomer | energy |
|---|---|
| CN/C(C)=N/SC | 0.0 |
| CSN(C)C(C)=N | 3.1 |
| C/N=C(\C)NSC | 6.0 |

| isomer | energy |
|---|---|
| CCCOC(=O)O/C=C\C=O | 0.0 |
| CCC(OC=O)/C(O)=C\C=O | 1.0 |
| CC[C@@H]1OC(=O)OC=C[C@H]1O | 3.1 |

| isomer | energy |
|---|---|
| NNC(=O)CC=O | 0.0 |
| C/C(=N/N)OC=O | 5.5 |
| C=C1NNC(O)O1 | 18.6 |
| C=C(NN)OC=O | 19.7 |
| N/N=C1\CC(O)O1 | 26.6 |